Computed reactions, easiest found (gas phase, no zero-point energy; products apart; closed-shell steps only; machine-learned potential)

product, barrier, reaction energy (kJ/mol)

**CN(C)CC(=O)O/N=C/P(C)C**
CN(C)CC(=O)O.CP(C)C#N	121 ± 4	-167 ± 4
CN(C)/C=C(/O)O/N=C/P(C)C	301 ± 4	96 ± 4  ([1,3] hydrogen shift)

* * *

**CC(=O)O/N=C/c1ccccc1**
C=C=O.[O-]/[NH+]=C/c1ccccc1	224 ± 4	194 ± 4  (loss of ketene)
C=C=O.O/N=C/c1ccccc1	303 ± 4	144 ± 4  (loss of ketene)
C=C=O.O=NCc1ccccc1	334 ± 4	222 ± 4  (loss of ketene)

* * *

**CC(=O)O/N=C\c1ccc(C(F)(F)F)cc1**
CC(=O)C1C=C(C(F)(F)F)C=C/C1=C/N=O	249 ± 5	192 ± 10  ([1,5] shift of a group)

* * *

**C=NOC(=O)COc1ccccc1**
C#N.O=C(O)COc1ccccc1	150 ± 4	-136 ± 4  (loss of hydrogen cyanide)
C=NO/C(O)=C\Oc1ccccc1	306 ± 4	93 ± 4  ([1,3] hydrogen shift)
C=NO[C@@]12COC3=C[C@@H](C=C[C@@H]31)O2	328 ± 4	290 ± 4
N=COC(=O)COc1ccccc1	333 ± 4	-145 ± 4

* * *

**Nc1ccc(/C=N/OC(=O)CC2CO2)cc1**
Nc1ccc(/C=N/O)cc1.O=C=CC1CO1	315 ± 5	147 ± 5

* * *

**C=NOC(=O)CC#CC**
C#N.CC#CCC(=O)O	144 ± 3	-138 ± 3  (loss of hydrogen cyanide)
CC1=C=CC(=O)ONC1	198 ± 3	28 ± 3
C=C=C1CC1(O)ON=C	274 ± 3	172 ± 3
C=NO/C(O)=C\C#CC	282 ± 3	64 ± 3  ([1,3] hydrogen shift)
CC#CC=C=O.CN=O	319 ± 3	181 ± 3
CC#CCC(=O)OC=N	338 ± 3	-153 ± 3

* * *

**CC(C)/C=N\OC(=O)CS**
CC(C)/C=N\OC1(O)CS1	152 ± 3	74 ± 3
CC(C)/C=N\O/C(O)=C\S	292 ± 3	82 ± 3  ([1,3] hydrogen shift)
CC(C)=CN=O.O=CCS	312 ± 3	174 ± 3
CC(C)CN=O.O=C=CS	342 ± 3	199 ± 3

* * *

**C=NOC(=O)COC**
C#N.COCC(=O)O	146 ± 2	-138 ± 2  (loss of hydrogen cyanide)
C=[NH+][O-].COC=C=O	238 ± 2	223 ± 2
COCC(=O)CN=O	281 ± 2	82 ± 2  ([1,3] shift of a group)
C=NO/C(O)=C\OC	307 ± 2	97 ± 2  ([1,3] hydrogen shift)
CN=O.COC=C=O	353 ± 2	231 ± 2